Lowest calculated barriers found (gas phase, electronic energies; relative to separate molecules; ±2 kJ/mol)

reaction, barrier, reaction energy (kJ/mol)
C=CC(=O)Cc1ccco1.C=COC >> COC1CCC=C(Cc2ccco2)O1  93  -134
C=CC(=O)Cc1ccco1.C=COC >> COC1CC=C(Cc2ccco2)OC1  129  -102
C=CC(=O)CC(=C)C.C=COC >> C=CC(=O)CC(=C)CC(C)OC  170  -94
C=CC(=O)CS.C=COC >> COC1CC=C(CS)OC1  122  -102
C=CC(=O)CS.C=COC >> C=C=C(CS)OC(C)OC  206  23
C=COC.COC/C=C/C(C)=O >> COC[C@H]1C=C(C)OC[C@H]1OC  132  -97
C=COC.COC/C=C/C(C)=O >> C=C(/C=C/COC)OC(C)OC  171  -38